Loss of carbon monoxide: 7 computed examples (gas phase, no zero-point energy; products apart; closed-shell steps only; machine-learned potential, ±0.6 kcal/mol)

(reaction energy; kcal/mol)
CC(=O)[C@@H]1C[C@]1(F)C#N | C=CC(C)(F)C#N.[C-]#[O+] | -3
CC12CC[B-]1(C#[O+])N2 | C=C1CCB1N.[C-]#[O+] | -22
O=C(F)CN1CC[SiH2]C1 | FCN1CC[SiH2]C1.[C-]#[O+] | 13
N[Si@@H]1OC[C@@H](N=O)OC1=O | N[Si@@H]1OC[C@@H](N=O)O1.[C-]#[O+] | -22
O=C1S[C@@]2(F)C[C@@H]12 | C=CC(F)=S.[C-]#[O+] | -9
COC1(C#CO)CC=CC1=O | COC1=C=C(O)C=CC1.[C-]#[O+] | 1
COC(C)OC=O | COC(C)O.[C-]#[O+] | 9